Isomers by computed energy, kcal/mol (electronic energies, gas phase; best shapes found; ±0.5 kcal/mol)

FC1(F)C=CP1 ≈ FC1=PC(F)C1 < FC1=CC(F)P1 < F/C=C/C(F)=P < FPC1=CC1F
0, 0, 5, 6, 7

---

CC1(C#N)SC(=C/Br)/C1=C/F < C[C@@]1(C#N)S[C@@]1(C#CBr)CF < CC(S)(C#N)/C(C#CBr)=C\F < CC1(/C(C#CBr)=C\F)SC1=N < CC(S)=C=NC(Br)=C=C=CF
0, 23, 27, 40, 56

---

CSC1CCCCC1=S < CSC1CCCC=C1S < CS/C=C\CCCC=S ≈ C=CCC/C(S)=C\SC ≈ C=CCCC(C=S)SC
0, 4, 26, 26, 26

---

COC(=O)CCC(C)=O < C=CC(OC)OC(C)=O < CO[C@@H]1C=C[C@@](C)(O)O1 < C=C1OCCC(OC)O1
0, 24, 27, 39

---

C=C1CC(S)C=N1 < C=C/N=C/CC=S < C=C=NC(C)C=S < C=C=NCCC=S < C=C=N[C@@H]1C[C@H]1S < C#C/N=C/C(C)S
0, 21, 27, 29, 35, 37

---

CO/N=C/CCB(N)O ≈ CONC1CCB(O)N1 < CON/C=C/CB(N)O
0, 0, 12